Addition: 6 computed examples (gas phase, no zero-point energy; relative to separate molecules; closed-shell steps only; ±0.8 kcal/mol)

(reaction energy; kcal/mol)
C1=CCC=C1.C=CC[SiH2]Cl → C=CC[Si@H](Cl)[C@@H]1C=CCC1: -28.2
C=CC(=C)OC.[SiH3]Cl → CO/C(C)=C/C[SiH2]Cl: -32.3
C=Cn1nccn1.OC/C=C/CS → C[C@H]([C@H](/C=C/S)CO)n1nccn1: -29.8
C1=CCC=C1.Fc1ccc([SiH2]Cl)cc1 → FC1=CCC([SiH2]Cl)=CC1C1C=CC=C1: 8.4
CC(=O)[SiH2]Cl.c1cc[nH]c1 → C[C@H](O[C@@H]1C=CN=C1)[SiH2]Cl: 18.1
NC(=O)[SiH2]Cl.Nc1ccccc1 → N/C(O[C@H]1C=CC=C[C@@H]1N)=[SiH]\Cl: 54.8